Calculated barriers for different R in [R]C=CCOO (gas phase, no zero-point energy; closed-shell steps only; lowest routes found; from a machine-learned potential)

R = propargyl: C#CC/C=C/COO → C#CC[C@H]1O[C@@H]1CO

barrier, kcal/mol
N/C=C/COO → N[C@H]1O[C@@H]1CO: 41.1 ± 2.0
CS/C=C/COO → CS[C@H]1O[C@@H]1CO: 43.3 ± 2.1
C#CC/C=C/COO → C#CC[C@H]1O[C@@H]1CO: 44.1 ± 2.0
OOC/C=C/c1ccco1 → OC[C@H]1O[C@@H]1c1ccco1: 44.2 ± 2.0
CC(=O)C/C=C/COO → CC(=O)C[C@H]1O[C@@H]1CO: 44.6 ± 2.0